Calculated reactions, lowest barriers found (gas phase, electronic energies; reactants and products apart; closed-shell steps only; from a machine-learned potential)

Start: C/N=C(\CCC(=O)O)C(C)(C)C

| product | barrier (kJ/mol) | reaction energy (kJ/mol) |
|---|---|---|
| C/N=C/C(C)(C)C.C=CC(=O)O | 331 ± 9 | 97 ± 4 |


Start: C/N=C(\CC=O)C(F)(F)F

| product | barrier (kJ/mol) | reaction energy (kJ/mol) |
|---|---|---|
| OC1CN=C(C(F)(F)F)C1 | 322 ± 3 | -53 ± 3 |
| C=NC(CC=O)=C(F)F.F | 401 ± 3 | 120 ± 3 |


Start: N=CSC1CC1.O[C@H]1C[C@@H]1SS

| product | barrier (kJ/mol) | reaction energy (kJ/mol) |
|---|---|---|
| N[C@@H](O[C@H]1C[C@@H]1SS)SC1CC1 | 140 ± 4 | -51 ± 4 |


Start: C/N=C/CCC(=O)O

| product | barrier (kJ/mol) | reaction energy (kJ/mol) |
|---|---|---|
| CN1C(=O)CCC1O | 214 ± 2 | -43 ± 2 |
| CN/C=C/CC(=O)O | 287 ± 2 | 21 ± 2 |
| C/N=C/CC=C(O)O | 324 ± 2 | 90 ± 2 |
| CC/C=N/C.O=C=O | 331 ± 2 | -14 ± 2 |
| C/N=C/CC=C=O.O | 341 ± 2 | 167 ± 2 |
| CN1CCCC(=O)O1 | 367 ± 2 | 139 ± 2 |


Start: C/N=C(/CN)COC

| product | barrier (kJ/mol) | reaction energy (kJ/mol) |
|---|---|---|
| C=C(CN)NC.C=O | 237 ± 2 | 29 ± 2 |
| CNC1(COC)CN1 | 239 ± 2 | 50 ± 2 |
| CN/C(=C/N)COC | 260 ± 2 | 4 ± 2 |
| C=NC(=C)CN.CO | 293 ± 2 | 61 ± 2 |
| C=NC(=C)COC.N | 314 ± 2 | 58 ± 2 |


Start: C/C(F)=C\CF.CNC/N=C\O

| product | barrier (kJ/mol) | reaction energy (kJ/mol) |
|---|---|---|
| CNCN(C=O)C(C)(F)CCF | 170 ± 4 | -129 ± 4 |
| CN/C=N/[C@H](O)[C@@](C)(F)CCF | 179 ± 4 | -128 ± 4 |
| CN/C=N/[C@H](O)[C@H](CF)[C@@H](C)F | 190 ± 4 | -113 ± 4 |


Start: CCC#COC(C)CC

| product | barrier (kJ/mol) | reaction energy (kJ/mol) |
|---|---|---|
| C=CCC.CCC=C=O | 145 ± 2 | -36 ± 2 |
| C/C=C\C.CCC=C=O | 146 ± 2 | -42 ± 2 |


Start: [BH3-]N(C#[O+])C[Si](C)(C)C

| product | barrier (kJ/mol) | reaction energy (kJ/mol) |
|---|---|---|
| BN=C=O.CC[SiH](C)C | 199 ± 3 | -62 ± 3 |
| BN=C=O.C[Si](C)(C)C | 240 ± 3 | -119 ± 3 |
| [BH3-]/[N+](C=O)=C\[Si](C)(C)C | 301 ± 3 | 8 ± 3 |
| [BH3-][N+]1=C(O)C1[Si](C)(C)C | 400 ± 3 | 137 ± 3 |